Calculated reactions (gas phase, no zero-point energy; relative to separate molecules; closed-shell steps only)

Reactant: C/C(F)=C(/C)S.C=C(Cl)/C=C/C
Product: C=C(Cl)C[C@H](C)[C@@](C)(F)C(C)=S
Barrier: 115 ± 4 kJ/mol

Reactant: C/C(F)=C(/C)S.C=C(Cl)/C=C/C
Product: C/C=C/[C@H](Cl)C[C@](C)(F)C(C)=S
Barrier: 116 ± 4 kJ/mol

Reactant: C/C(F)=C(/C)S.C=C(Cl)/C=C/C
Product: C[C@H]1C=C(Cl)C[C@](C)(S)[C@@]1(C)F
Barrier: 120 ± 4 kJ/mol

* * *

Reactant: C=CCPCC.O=C1CCNC1
Product: CCPCC(C)OC1=CCNC1
Barrier: 177 ± 4 kJ/mol

Reactant: C=CCPCC.O=C1CCNC1
Product: CCPCC(C)N1CCC(=O)C1
Barrier: 222 ± 4 kJ/mol

* * *

Reactant: CCC(C)(CN)NBOC
Product: C.CCC(C)(CN)NB=O
Barrier: 361 ± 3 kJ/mol

Reactant: CCC(C)(CN)NBOC
Product: CC/C(C)=C\N.COBN
Barrier: 367 ± 3 kJ/mol

Reactant: CCC(C)(CN)NBOC
Product: C=C(CC)CN.COBN
Barrier: 373 ± 3 kJ/mol

Reactant: CCC(C)(CN)NBOC
Product: COBNC(CN)C(C)C
Barrier: 529 ± 3 kJ/mol

* * *

Reactant: NCC1=CN[C@H]2CCS[C@@H]12
Product: C=C1C=N[C@H]2CCS[C@@H]12.N
Barrier: 302 ± 3 kJ/mol

Reactant: NCC1=CN[C@H]2CCS[C@@H]12
Product: N=C/C(CN)=C1\CCCS1
Barrier: 314 ± 3 kJ/mol

Reactant: NCC1=CN[C@H]2CCS[C@@H]12
Product: C=C[C@@H]1NC=C(CN)[C@@H]1S
Barrier: 337 ± 3 kJ/mol

Reactant: NCC1=CN[C@H]2CCS[C@@H]12
Product: CCSC1C=NC=C1CN
Barrier: 402 ± 3 kJ/mol

* * *

Reactant: C=C=C(/N=C\N)NCC
Product: C=C/C(=N\C=N)NCC
Barrier: 49 ± 3 kJ/mol

Reactant: C=C=C(/N=C\N)NCC
Product: C#C/C(=N\CN)NCC
Barrier: 161 ± 3 kJ/mol

Reactant: C=C=C(/N=C\N)NCC
Product: C=C.C=CC(=N)/N=C\N
Barrier: 201 ± 3 kJ/mol

Reactant: C=C=C(/N=C\N)NCC
Product: CC#C/N=C\N.CC=N
Barrier: 203 ± 3 kJ/mol

Reactant: C=C=C(/N=C\N)NCC
Product: CCN1C(C)=C1/N=C\N
Barrier: 269 ± 3 kJ/mol

* * *

Reactant: C=C(F)N1CC1=N
Product: N=C1CCC(F)=N1
Barrier: 96 ± 9 kJ/mol

Reactant: C=C(F)N1CC1=N
Product: C/C(F)=N/CC#N
Barrier: 97 ± 2 kJ/mol

* * *

Reactant: C=C(F)COC#CC1=CC1
Product: C=C(F)CC(=C=O)C1=CC1
Barrier: 72 ± 3 kJ/mol

Reactant: C=C(F)COC#CC1=CC1
Product: C=C(F)COC=C=C1C=C1
Barrier: 316 ± 3 kJ/mol

Reactant: C=C(F)COC#CC1=CC1
Product: C=C=COC#CC1=CC1.F
Barrier: 341 ± 3 kJ/mol

* * *

Reactant: CC1=COC(S)=NS1
Product: CC1=COC(=S)NS1
Barrier: 131 ± 2 kJ/mol

Reactant: CC1=COC(S)=NS1
Product: CC(=S)C=O.N#CS
Barrier: 150 ± 3 kJ/mol

Reactant: CC1=COC(S)=NS1
Product: C/C(=C/O)SN=C=S
Barrier: 169 ± 2 kJ/mol

Reactant: CC1=COC(S)=NS1
Product: CC1=C[S+]1/N=C(\[O-])S
Barrier: 240 ± 2 kJ/mol